Isomers by computed energy, eV (electronic energies, gas phase; best shapes found)

CC(C)(C)C(C)(Br)C=C=N  0.00
CC(=C=C(N)Br)C(C)(C)C  0.39 ± 0.03
CC(C)(C)C(C)(Br)C#CN  0.51 ± 0.03

---

CCC(=O)OC=O  0.00
O=C1CCOCO1  0.39 ± 0.01
C=CC(=O)OCO  0.49 ± 0.01
O=CCCOC=O  0.50 ± 0.01
OC1=CCOCO1  1.16 ± 0.01
O=C=CCOCO  1.62 ± 0.01

---

CC#CC(=O)C1CC1  0.00
C=C/C=C(/O)C#CC  0.02 ± 0.02
CC#C[C@@]1(O)[C@@H]2C[C@@H]21  1.41 ± 0.02
C/C=C1/O[C@@]12[C@@H]1C[C@@H]12  1.96 ± 0.02

---

C/N=C(\C)C(C)C=O  0.00
C=N/C(C)=C(/C)CO  0.44 ± 0.02
CC1=C(C)N(C)OC1  1.46 ± 0.02
CC1=C(C)[NH+](C)O[CH-]1  3.74 ± 0.02

---

NC(=O)C(=O)S  0.00
N=C(O)C(=O)S  0.66 ± 0.02
N=C(O)C(O)=S  0.81 ± 0.02
[NH2+]=C(O)C(=O)[S-]  1.36 ± 0.02
N=C1OC1(O)S  2.42 ± 0.02

---

BCN=N  0.00
[BH3-]C[N+]#N  0.11 ± 0.01
BC[NH+]=[N-]  1.04 ± 0.01